Lowest calculated barriers found (gas phase, no zero-point energy; closed-shell steps only)

reaction, reaction energy, barrier (kJ/mol)
C=C1C[C@H](CC)[C@@H](C)C1>>C=C(C)CC(C)/C=C/C,62 ± 2,274 ± 2
C=C1C[C@H](CC)[C@@H](C)C1>>C=C(C)C/C(=C\C)CC,61 ± 2,351 ± 8
C/C(O)=C1\SPC=CC1=O>>CC(=O)C1=C(O)C=CPS1,-7 ± 3,10 ± 3
C/C(O)=C1\SPC=CC1=O>>C/C(O)=C1\SP=CC=C1O,30 ± 3,271 ± 3
C/C=C(\P)N1CC(Cl)C=CO1>>C[C@H]1C(P)=NC[C@H](Cl)[C@H]1C=O,-211 ± 3,76 ± 3
C/C=C(\P)N1CC(Cl)C=CO1>>C[C@H]1C(P)=NC[C@@H](Cl)[C@H]1C=O,-209 ± 3,92 ± 3
C/C=C(\P)N1CC(Cl)C=CO1>>C/C=C(\[PH-])[NH+]1CC(Cl)C=CO1,160 ± 3,223 ± 3